Substituent effects on [R]C(=O)CC(=O)[O-], calculated (gas phase, electronic energies; closed-shell steps only; lowest routes found; ±0.6 kcal/mol)

R = dimethylamino: CN(C)C(=O)CC(=O)[O-] → CN(C)C1(O)C=C([O-])O1

| R | barrier (kcal/mol) | reaction energy (kcal/mol) |
|---|---|---|
| methoxycarbonyl | 61.5 | 35.9 |
| dimethylamino | 72.7 | 49.1 |
| difluoromethyl | 59.9 | 32.8 |
| cyano | 56.0 | 31.4 |
| trifluoromethyl | 54.7 | 29.1 |